[1,3] hydrogen shift, calculated reaction energy (gas phase, no zero-point energy; closed-shell steps only)

reaction energy in kcal/mol
C=CCC(=O)CC(=O)CC#N>>C=CC/C(O)=C\C(=O)CC#N  5.6 ± 0.8
C[C@]1(S)C[C@@](N)(O)N1>>C[C@]1([S-])C[C@@](N)(O)[NH2+]1  11.0 ± 0.6
C=CC(=O)CC(=O)CCl>>C=C/C(O)=C\C(=O)CCl  4.9 ± 0.6
C=C(C)C(=O)CC(=O)C(F)(F)F>>C=C(C)C(=O)/C=C(\O)C(F)(F)F  -5.5 ± 0.9
N#CC(=O)CC=O>>N#CC(=O)/C=C/O  -1.2 ± 0.5
CN(C)C(=O)CC(=O)C(N)=O>>CN(C)/C(O)=C\C(=O)C(N)=O  12.9 ± 0.8
C[Si](C)(C)C(=O)CC(=O)CC#N>>C[Si](C)(C)/C(O)=C/C(=O)CC#N  -6.5 ± 0.8
C=CNC(=C)Br>>C=C(Br)/N=C/C  -6.9 ± 0.4
O=C(CC(=O)c1ccncc1)OC(F)(F)F>>O=C(/C=C(/O)c1ccncc1)OC(F)(F)F  6.7 ± 1.1
COC(=O)CC(=O)N=S>>COC(=O)/C=C(/O)N=S  5.1 ± 2.1